[1,3] shift of a group: 11 computed examples (electronic energies, gas phase; closed-shell steps only; from a machine-learned potential, ±0.02 eV)

reaction energy in eV
C=CC1(C)N=CC[SiH2]1 → CC1=CC[SiH2]CC=N1: -0.47
C1=CP2CC2OC1 → C1=P[C@@H]2C[C@H]1CO2: -0.50
CC(N)=C=C(F)OC=O → C/C(N)=C(/C=O)C(=O)F: -2.24
CS/C([O-])=C(\C)C(F)F → CO/C([S-])=C(/C)C(F)F: 0.31
CC1=CO/C(=C\S)OC1 → CC1=COC(=O)C(S)C1: -1.40
CN/C(C)=C(/COC)NC → C=C(NC)C(C)(NC)OC: -0.24
NCC(F)C#CS → NCC=C=C(F)S: 0.17
S=C/C=C1/CCS1 → S=CC1CCC1=S: 0.58
CP(Cl)C(=N)OC=O → CP(Cl)C(=O)NC=O: -0.75
C=C1OCC(=C)PO1 → C=C1COC(=O)CP1: -0.79
C=C(OC)C(C)(CC)OCBr → CCC(=O)C(C)(CC)OCBr: -0.95